Computed reactions, easiest found (electronic energies, gas phase; products apart; closed-shell steps only; machine-learned potential)

product, barrier, reaction energy (kcal/mol)

C/N=C(C)/C(=N\C)SC
C=N/C(SC)=C(/C)NC	35.2 ± 0.6	-0.9 ± 0.6  ([1,5] hydrogen shift)
C=[S+]/C([N-]C)=C(/C)NC	50.0 ± 0.7	46.9 ± 0.7  ([1,5] hydrogen shift)
[CH2-]/[NH+]=C(SC)\C(C)=N\C	70.2 ± 0.7	20.4 ± 0.6  ([1,2] hydrogen shift)
C.C=NC(=C=NC)SC	89.4 ± 0.7	30.3 ± 0.6  (loss of methane)


C=CC(C)(CC)CCN
CC[C@@]1(C)CCN[C@@H]1C	56.0 ± 0.6	-14.3 ± 0.6
CC[C@@]1(C)CCN[C@H]1C	57.1 ± 0.6	-13.3 ± 0.6
C/C=C(\C)CCN.C=C	59.3 ± 0.6	23.2 ± 0.6  (loss of ethylene)
CCC1(C)CCNCC1	61.6 ± 0.7	-15.7 ± 0.6
CC[C@@]1(CCN)C[C@H]1C	83.6 ± 2.1	3.8 ± 0.6
CC[C@@]1(C)CC[C@H](N)C1	100.0 ± 0.6	-18.5 ± 0.6
C=CC(C)(C)CC.C=N	106.4 ± 0.6	20.0 ± 0.6